Loss of bromide, calculated (gas phase, electronic energies; relative to separate molecules; closed-shell steps only; ±3 kJ/mol)

barrier in kJ/mol
C[C@H]1[C@H](Br)C[C@@H]1N → C=CC(C)C=[NH2+].[Br-]: 211
CCC(=O)C(C)NBr → C/C=[NH+]/C(=O)CC.[Br-]: 168
CN1NC1C(=O)OBr → CN1[NH+]=C1C(=O)O.[Br-]: 344
BrC=C=C1CN1.C/N=C(\C)NS → C#CC1=NC1.CN/C(C)=[NH+]\S.[Br-]: 10